Easiest reactions found, calculated (gas phase, no zero-point energy; products apart; closed-shell steps only)

# CNC(C)/C(S)=N/NC[SiH3]

| product | barrier (kcal/mol) | reaction energy (kcal/mol) | kind |
|---|---|---|---|
| C=N[SiH3].CNC(C)C(=N)S | 58.0 ± 0.7 | -8.9 ± 0.7 |  |
| CNC(C)/C=N/NC[SiH2]S | 65.0 ± 0.7 | -20.2 ± 0.7 |  |
| CN/C(C)=C(\S)NNC[SiH3] | 66.4 ± 0.7 | +9.7 ± 0.7 | [1,3] hydrogen shift |
| C=[SiH2].CN[C@H](C)[C@H](S)N=N | 67.5 ± 0.7 | +44.2 ± 0.7 |  |
| CNC(C)C(=S)N=N.C[SiH3] | 67.6 ± 0.7 | +21.3 ± 0.7 |  |

# CCOC(PC)SC

| product | barrier (kcal/mol) | reaction energy (kcal/mol) | kind |
|---|---|---|---|
| CCO/C=P\C.CS | 51.3 ± 0.6 | +18.7 ± 0.6 | loss of methanethiol |
| CCOC=[PH](C)SC | 53.4 ± 0.6 | +25.8 ± 0.6 | [1,2] shift of a group |
| C/P=C\SC.CCO | 53.5 ± 0.6 | +10.2 ± 0.6 | loss of ethanol |
| CCOC(C)PSC | 63.8 ± 0.6 | -10.9 ± 0.6 |  |

# CN[C@]1(N=O)OC[C@@H]1Cl

| product | barrier (kcal/mol) | reaction energy (kcal/mol) | kind |
|---|---|---|---|
| C/N=C1\OCC1Cl.N=O | 45.4 ± 2.2 | +17.8 ± 2.1 |  |

# CBN(O)/C(C)=C/C

| product | barrier (kcal/mol) | reaction energy (kcal/mol) | kind |
|---|---|---|---|
| CB/N=C(/C)C(C)O | 49.9 ± 0.6 | -33.7 ± 0.6 | [1,3] shift of a group |
| CBN=C(C)C(C)O | 51.2 ± 0.6 | -35.7 ± 0.6 | [1,3] shift of a group |
| CBN1OC1(C)CC | 67.4 ± 0.6 | +9.7 ± 0.6 |  |

# C=C/C=N\C(N)=O

| product | barrier (kcal/mol) | reaction energy (kcal/mol) | kind |
|---|---|---|---|
| NC/C=C\N=C=O | 40.8 ± 0.5 | +6.4 ± 0.5 | [1,5] shift of a group |
| N=C1N=CCCO1 | 80.1 ± 0.5 | +10.7 ± 0.5 |  |

# C#C/C=C/C=N

| product | barrier (kcal/mol) | reaction energy (kcal/mol) | kind |
|---|---|---|---|
| C#CC=C=CN | 69.7 ± 0.4 | +19.8 ± 0.4 | [1,3] hydrogen shift |
| C=C=CC1C=N1 | 87.8 ± 0.5 | +26.5 ± 0.4 |  |
| C=C=CC=C=N | 93.6 ± 0.4 | +7.6 ± 0.4 | [1,5] hydrogen shift |
| C=C1C=C1C=N | 105.2 ± 0.5 | +24.6 ± 0.4 |  |